Addition, calculated reaction energy and barrier (electronic energies, gas phase; relative to separate molecules; machine-learned potential, ±3 kJ/mol)

(reaction energy, barrier; kJ/mol)
C=C1CCC1.C=C=CS | C=C(C=S)C1(C)CCC1 | -190 | 104
C=CCC#CO.O=C=S | C=CCC(=C=O)C(=O)S | -118 | 96
N=C(C=O)CCl.S[C@@H](Br)[C@H]1CO1 | O/C=C(/CCl)NS[C@@H](Br)[C@H]1CO1 | -22 | 150
C1OCS[SiH2]1.C=CP1CC1=O | C[C@@H]([Si@@H]1COCS1)P1CC1=O | -151 | 173
C[Si@@]1(S)C[C@H]1O.FC1=CC1(F)Cl | C[Si@@]1(S[C@]2(F)C[C@@]2(F)Cl)C[C@H]1O | -167 | 180
C/C=C/C#CCl.N/C=C\ON | C/C=C/C(=C\Cl)C(C=N)ON | -190 | 145